Calculated reaction energies (gas phase, electronic energies; products apart; from a machine-learned potential, ±3 kJ/mol)

# C[BH2-]OC(=[NH2+])CC(=O)O

| product | reaction energy (kJ/mol) | kind |
|---|---|---|
| C=C(N)[OH+][BH2-]C.O=C=O | +132 | loss of carbon dioxide |
| C[BH2-][OH+]C1(N)CC(=O)O1 | +159 |  |
| C[BH2-]OC(=[NH2+])C=C(O)O | +47 | [1,3] hydrogen shift |